Lowest calculated barriers found (gas phase, no zero-point energy; products apart; from a machine-learned potential, ±0.6 kcal/mol)

C=C(F)CS/C(C)=N\C

| product | barrier (kcal/mol) | reaction energy (kcal/mol) |
|---|---|---|
| C=C(F)CN(C)C(C)=S | 36 | -7 |
| C=C(F)CS.C=C=NC | 56 | +34 |
| C=C(C)F.C=NC(C)=S | 69 | +16 |
| C=C=CS/C(C)=N\C.F | 74 | +26 |
| C#CCS/C(C)=N\C.F | 80 | +27 |